[1,3] hydrogen shift, calculated barrier and reaction energy (electronic energies, gas phase; closed-shell steps only; from a machine-learned potential)

barrier, reaction energy in kcal/mol
OC1=C=C(Cl)CCC1>>O=C1C=C(Cl)CCC1  20.6 ± 0.6  -48.9 ± 0.6
C/C(=C/ON)CC(F)C=N>>C/C(=C/ON)C/C(F)=C\N  71.5 ± 0.7  1.9 ± 0.7
O=CCC(=O)C1=CN1>>O=C/C=C(/O)C1=CN1  57.7 ± 0.6  2.3 ± 0.6
CC(C)=CCC(=O)Br>>CC(C)=C/C=C(\O)Br  77.3 ± 0.6  15.0 ± 0.6
O=c1cc(S)oo1>>O=C1CC(=S)OO1  57.6 ± 0.5  -2.0 ± 0.5
O=C1OC2=NSC(C2)C1=S>>O=C1OC2=NSC(=C1S)C2  67.0 ± 0.8  32.0 ± 0.7
C=C=C1CC([SiH3])=CC1C>>C=CC1=C(C)C=C([SiH3])C1  73.5 ± 0.6  -22.0 ± 0.6
C[BH-]1[S+]=C1C>>C[B-]1=C(C)[SH+]1  50.8 ± 2.0  10.7 ± 0.4
CN/C(C)=C(\C)C(C)C>>C=C([NH2+]C)[C-](C)C(C)C  70.8 ± 0.6  59.2 ± 0.6
O=C(O)[C@H]1O[C@@H]1C(F)(F)F>>OC(O)=C1OC1C(F)(F)F  76.6 ± 0.7  39.8 ± 0.7